Calculated reactions (gas phase, no zero-point energy)

reactant: C[C@]12[C@:1](C)(C=[C:2]1C#CBr)[O:3]2
product: C[C@]12[C:1](C)=C[C@@:2]1(C#CBr)[O:3]2
bonds: broken C1–O3; formed C2–O3
barrier: 17 ± 1 kcal/mol

reactant: C[C@@]12C(C#[C:2]Br)=C[C@:1]1(C)[O:3]2
product: CC12C(=C=[C:2](Br)[O:3]1)C=[C:1]2C
bonds: broken C1–O3; formed C2–O3
barrier: 30 ± 1 kcal/mol

reactant: C[C@@]12C(C#CBr)=C[C@:2]1([CH3:1])[O:3]2
product: CC1([OH:3])C(C#CBr)=C[C:2]1=[CH2:1]
bonds: broken C1–H4, C2–O3; formed O3–H4
barrier: 37 ± 1 kcal/mol

reactant: C[C@:1]12C=C(C#CBr)[C@@:2]1(C)O2
product: C[c:1]1cc(C#CBr)[c:2](C)o1
bonds: broken C1–C2
barrier: 38 ± 2 kcal/mol